Calculated reactions (gas phase, no zero-point energy; relative to separate molecules; closed-shell steps only; ±0.02 eV)

reactant: CC1NN1CP.CSNN1C2C=[PH]21
product: CSN[NH+]1[CH-]C(PCN2NC2C)P1
barrier: 2.36 eV

* * *

reactant: C=C=CC(O)(S)CN
product: C=C=CC(=S)CN.O
barrier: 1.55 eV

reactant: C=C=CC(O)(S)CN
product: C#CC.NCC(O)=S
barrier: 1.63 eV

reactant: C=C=CC(O)(S)CN
product: C#CC.NCC(=O)S
barrier: 1.89 eV

reactant: C=C=CC(O)(S)CN
product: C=C=CC(=O)CN.S
barrier: 1.91 eV

reactant: C=C=CC(O)(S)CN
product: C=C/C=C(\O)S.C=N
barrier: 2.21 eV

reactant: C=C=CC(O)(S)CN
product: C#C/C=C(/O)CN.S
barrier: 2.35 eV

reactant: C=C=CC(O)(S)CN
product: C=C=C.NCC(O)=S
barrier: 2.91 eV

* * *

reactant: CC[C@H](S)[C@@H]1C[C@H]1N
product: CC[C@H](S)[C@H](C)C=N
barrier: 2.76 eV